Loss of methanol, calculated (electronic energies, gas phase; products apart; closed-shell steps only)

(reaction energy, barrier; kJ/mol)
- CO[C@]1(C)C[C@H](N)[C@H]1O → CC1=C(O)C(N)C1.CO: 70 ± 3, 318 ± 3
- CCN/C(C)=C(/CC)COC → C=C(CC)/C(C)=N/CC.CO: 38 ± 3, 149 ± 3
- CON1CNSSC1=O → CO.O=C1N=CNSS1: -91 ± 3, 260 ± 3
- B/C(C)=C(\Cl)C(C)OC → BC(=C)/C(Cl)=C/C.CO: 54 ± 3, 262 ± 3
- C=C[C@H](Br)[C@@](O)(OC)SC → C=CC(Br)C(=O)SC.CO: 5 ± 3, 160 ± 3
- CO/C(C#N)=C/C(O)C(C)C → CC(C)C(O)C#CC#N.CO: 134 ± 3, 328 ± 3
- CC[C@](C)(N)[C@@H](N)CO → CCC(C)(N)C=N.CO: 81 ± 3, 335 ± 9
- CCN(OC)PC → CC/N=P/C.CO: -71 ± 2, 210 ± 2
- CO/C(C)=C/CCBr → CC#CCCBr.CO: 129 ± 2, 332 ± 2
- COC1(CCl)CCCC1 → CO.ClC=C1CCCC1: 66 ± 3, 282 ± 3
- CO/C(C)=C(/C)N → C=C=C(C)N.CO: 138 ± 2, 322 ± 2
- C=CSC(C)(NO)OC → C=CSC(=C)NO.CO: 84 ± 3, 298 ± 3